Lowest calculated barriers found (electronic energies, gas phase; products apart; closed-shell steps only; from a machine-learned potential)

CC(/C=C/N)=N/CO
* CC(=C/CN)/N=C/O, barrier 139 ± 2 kJ/mol; reaction energy -13 ± 2 kJ/mol  ([1,5] hydrogen shift)
NC/C(N=S)=N/SO
* NCC1=NSS(O)=N1, barrier 23 ± 9 kJ/mol; reaction energy -175 ± 3 kJ/mol  (ring closure (ring of 5))
NCC1(F)CCS1
* F.NCC1=CCS1, barrier 245 ± 2 kJ/mol; reaction energy 78 ± 2 kJ/mol  (loss of hydrogen fluoride)
* N/C=C(\F)CCS, barrier 248 ± 9 kJ/mol; reaction energy 7 ± 2 kJ/mol
* C=C(F)CN.C=S, barrier 249 ± 9 kJ/mol; reaction energy 141 ± 2 kJ/mol  (retro-[2+2] cycloaddition)
* N/C=C(/F)CCS, barrier 263 ± 9 kJ/mol; reaction energy 21 ± 2 kJ/mol
* NC1(F)CCSC1, barrier 275 ± 2 kJ/mol; reaction energy -88 ± 2 kJ/mol
CN/N=C1/CCC1N(O)S
* CN/N=C1/CCC1N=S.O, barrier 162 ± 3 kJ/mol; reaction energy -33 ± 9 kJ/mol  (loss of water)
* C[N-]/N=C1/CCC1N=[SH+].O, barrier 165 ± 9 kJ/mol; reaction energy 98 ± 9 kJ/mol  (loss of water)
* CN/N=C/CC/C=[N+](\[O-])S, barrier 186 ± 3 kJ/mol; reaction energy -20 ± 3 kJ/mol
C[C@@H]([C@H]1CCO1)[C@H](O)F
* C[C@H](C=O)[C@H]1CCO1.F, barrier 207 ± 3 kJ/mol; reaction energy 57 ± 3 kJ/mol  (loss of hydrogen fluoride)
* C/C(=C/O)C1CCO1.F, barrier 254 ± 3 kJ/mol; reaction energy 72 ± 3 kJ/mol  (loss of hydrogen fluoride)
* C=C[C@H](C)[C@H](O)F.C=O, barrier 285 ± 9 kJ/mol; reaction energy 56 ± 3 kJ/mol  (retro-[2+2] cycloaddition)
* C=C.C[C@@H](C=O)[C@H](O)F, barrier 285 ± 3 kJ/mol; reaction energy 35 ± 3 kJ/mol  (retro-[2+2] cycloaddition)
* C/C(=C\F)C1CCO1.O, barrier 339 ± 3 kJ/mol; reaction energy 97 ± 3 kJ/mol  (loss of water)
OC[C@]1(S)S[C@H]1O
* O=CC(S)(S)CO, barrier 119 ± 2 kJ/mol; reaction energy -21 ± 2 kJ/mol
* OCC(=S)C(O)S, barrier 127 ± 2 kJ/mol; reaction energy 1 ± 2 kJ/mol
* OCC(S)C(O)=S, barrier 176 ± 2 kJ/mol; reaction energy -45 ± 2 kJ/mol
* OC/C(S)=C(/O)S, barrier 186 ± 2 kJ/mol; reaction energy -3 ± 2 kJ/mol